Computed reactions, easiest found (electronic energies, gas phase; products apart; machine-learned potential, ±0.6 kcal/mol)

Reactions of CC([SiH3])(CCl)CON
- C=C(C)CCl.NO[SiH3]: activation energy 36 kcal/mol   ΔE = -7 kcal/mol
- C=C(C)CON.[SiH3]Cl: activation energy 49 kcal/mol   ΔE = -6 kcal/mol